Calculated barriers for different R in [R]C1CN1 with silane (gas phase, electronic energies; relative to separate molecules; closed-shell steps only; lowest routes found; from a machine-learned potential)

R = allyl: C=CCC1CN1.[SiH4] → C=CCCCN[SiH3]

| R | barrier (eV) | reaction energy (eV) |
|---|---|---|
| methylthio | 2.22 ± 0.09 | -2.30 ± 0.02 |
| dimethylphosphino | 2.35 ± 0.02 | -2.25 ± 0.02 |
| cyclopropyl | 2.38 ± 0.02 | -2.22 ± 0.02 |
| cyclobutyl | 2.38 ± 0.02 | -2.22 ± 0.02 |
| methyl | 2.40 ± 0.02 | -2.25 ± 0.02 |
| chloromethyl | 2.44 ± 0.02 | -2.30 ± 0.02 |
| hydroxymethyl | 2.56 ± 0.02 | -2.20 ± 0.02 |
| fluoro | 2.59 ± 0.02 | -2.27 ± 0.02 |
| isopropyl | 2.62 ± 0.03 | -2.22 ± 0.02 |
| difluoromethyl | 2.64 ± 0.02 | -2.30 ± 0.02 |
| allyl | 2.68 ± 0.02 | -2.23 ± 0.02 |